Isomers by computed energy, kcal/mol (electronic energies, gas phase; best shapes found; ±0.7 kcal/mol)

O=C1CC/C(=N/S)CN1 < OC1=NC/C(=N\S)CC1 < CC/C(CN=C=O)=N/S < OC1=NCC(NS)=CC1 < OC1=CCC2(NS)CN12
0.0, 9.2, 13.9, 14.2, 43.9

---

C/N=C(\C=O)[C@H]1CC[C@H](C)C1 < C=C(C)CC(C)/C(C=O)=N/C < C=N/C(=C\O)C(C)CC(=C)C
0.0, 13.8, 20.8

---

CC(=O)N(C)B=O < CN1B(O)CC1=O < CNB(O)C=C=O < C[NH+]1B(O)C=C1[O-]
0.0, 0.8, 3.9, 26.7

---

CC1(C)C=C(NC=N)C1=S < CC1(C)CC(N=C=N)=C1S < CC1(C)C/C(=N/C=N)C1=S < CC(C)CC(=C=S)N=C=N < C=C(C)C/C(C=S)=N/C=N < CC1(C)CC2=C1SNC=N2
0.0, 2.5, 6.0, 7.3, 9.2, 12.2